Isomers by computed energy, kJ/mol (gas phase, no zero-point energy; best shapes found; from a machine-learned potential, ±2 kJ/mol)

isomer,energy
FC1CNC=C1CCl,0
N=C/C(=C/CF)CCl,52
N=C/C(=C\CF)CCl,54
FCC1NC=C1CCl,121

isomer,energy
CC(N)(N)C(=O)CCl,0
CC(N)(N)/C(O)=C/Cl,25
CC(N)(N)/C(O)=C\Cl,36
C[C@]1(N)N[C@@]1(O)CCl,71
C[C@]1(N)N[C@]1(O)CCl,71
[CH2-]C(N)([NH3+])C(=O)CCl,245